Loss of ethylene: 12 computed examples (gas phase, no zero-point energy; products apart; closed-shell steps only)

reaction energy in kJ/mol
C=C(CCC)C(F)(F)NCC → C=C.C=C(CCC)C(N)(F)F: 86 ± 3
CCPC(=N)CF → C=C.N=C(P)CF: 128 ± 2
CCN1C(=O)CC/C1=C\N → C=C.NCC1=NC(=O)CC1: 129 ± 3
CCPC(=N)CF → C=C.NC(=P)CF: 104 ± 2
C=CN(CC)C(C=O)SC → C/C=N/C(C=O)SC.C=C: 71 ± 3
C=C(CCC)C(F)(F)NCC → C=C.C=C(C)C(F)(F)NCC: 108 ± 3
CCN(OC)C(=S)OC(C)=O → C=C.CO/N=C(/S)OC(C)=O: 118 ± 3
CCO/N=C/OC(=O)CC → C=C.CCC(=O)OCN=O: 145 ± 3
C=C[SiH2]C(C=C)CC → C=C.C=C[SiH2]/C=C/C: 97 ± 2
CC[C@@H]1C(=S)C(=O)C[C@H]1C → C=C.CC1C=C(S)C(=O)C1: 78 ± 3
CCSNS → C=C.SNS: 121 ± 2
CCN(N)/C(C)=C(\C)O → C/C(=N\N)C(C)O.C=C: 38 ± 3